Computed reactions and their energies (gas phase, electronic energies; reactants and products apart; machine-learned potential, ±0.8 kcal/mol)

Start: CNC1CS1.F/C(Br)=C1/NO1
→ C[NH+](C1CS1)C1([C-](F)Br)NO1: ΔE = 17.3 kcal/mol

Start: ClCNCCBr.O=C=C1SC1Br
→ [O-]/C(=C1\SC1Br)[NH+](CCl)CCBr: ΔE = -8.4 kcal/mol
→ O=C([C@@H]1S[C@H]1Br)N(CCl)CCBr: ΔE = -53.4 kcal/mol

Start: C=C(F)C(=C)Br.S[C@@]12C[C@@H]1S2
→ C/C(F)=C(/Br)CS[C@@]12C[C@@H]1S2: ΔE = -24.8 kcal/mol
→ C=C(Br)[C@]1(F)C[C@H]2C[C@@]2(S)S1: ΔE = -55.8 kcal/mol
→ C/C(F)=C(/Br)C[C@@H]1[C@@H]2S[C@]12S: ΔE = -26.6 kcal/mol

Start: C/C(Cl)=C(/S)C1(C)CN1
→ C=[NH+][C-](C)/C(S)=C(\C)Cl: ΔE = 16.9 kcal/mol
→ C/N=C(C)/C(S)=C(\C)Cl: ΔE = -8.6 kcal/mol

Start: CC(=N)C(C)C.CN1CC[SiH2]1
→ CC(C)C1(C)CCN(C)[SiH2]N1: ΔE = -46.7 kcal/mol
→ C[C-](C(C)C)[NH+]1CCN(C)[SiH2]1: ΔE = 32.5 kcal/mol

Start: C/N=C(/C)BO.CC/C(O)=C/O
→ CCC(=O)[C@@H](O)[C@@](C)(BO)NC: ΔE = -26.6 kcal/mol
→ CC/C(O)=C/C(C)=N\C.OBO: ΔE = -46.1 kcal/mol

Start: C1[SiH2]S1.FC1([SiH3])CC1
→ F[SiH2]CS[SiH2]C1CC1: ΔE = -84.4 kcal/mol
→ FC1CC[SiH2]CS[SiH2]1: ΔE = -58.2 kcal/mol
→ CS[SiH2][C@@H]1C[C@]1(F)[SiH3]: ΔE = -28.7 kcal/mol

Start: Cc1c[nH]c(CO)c1
→ CC1=CC(CO)=NC1: ΔE = 9.2 kcal/mol
→ CC1=CC(CO)N=C1: ΔE = 12.4 kcal/mol
→ C=O.Cc1cc[nH]c1: ΔE = 21.4 kcal/mol